Substitution at nitrogen, calculated (electronic energies, gas phase; relative to the pair in contact; products in contact)

reaction energy, barrier in kJ/mol
CN=[N+]=[N-].[OH-] | C[N-]O.N#N | -30 ± 2 | 132 ± 2
[Cl-].[N-]=[N+]=NCc1ccc([N+](=O)[O-])cc1 | N#N.O=[N+]([O-])c1ccc(C[N-]Cl)cc1 | 27 ± 4 | 167 ± 4
O=N[O-].[N-]=[N+]=NCF | N#N.[O-][N+]([O-])=NCF | -185 ± 2 | 133 ± 2
COCCN=[N+]=[N-].[Br-] | COCC[N-]Br.N#N | 66 ± 2 | 183 ± 3
CN=[N+]=[N-].[Cl-] | C[N-]Cl.N#N | 63 ± 1 | 188 ± 2
CC(C)(C)CN=[N+]=[N-].[NH2-] | CC(C)(C)C[N-]N.N#N | -139 ± 3 | 101 ± 3
[N-]=[N+]=NCC=O.[N-]=[N+]=[N-] | N#N.[N-]=N/N=N/CC=O | -35 ± 3 | 152 ± 3
CN=[N+]=[N-].O=N[O-] | CN=[N+]([O-])[O-].N#N | -161 ± 2 | 166 ± 2
C#CCCN=[N+]=[N-].O=N[O-] | C#CCC[N-]ON=O.N#N | 38 ± 3 | 193 ± 3
[N-]=[N+]=NCCF.[OH-] | N#N.O[N-]CCF | -38 ± 2 | 132 ± 2
[Br-].[N-]=[N+]=NCC(F)(F)F | FC(F)(F)C[N-]Br.N#N | 30 ± 3 | 161 ± 3